Loss of hydrogen sulfide, calculated reaction energy (electronic energies, gas phase; products apart; closed-shell steps only; ±0.6 kcal/mol)

(reaction energy; kcal/mol)
CCC(S)/C(C)=C\N>>CC/C=C(\C)C=N.S  14.9
CCC(S)/C(C)=C\N>>CC/C=C(/C)C=N.S  16.4
CC(S)NCCON>>C/C=N/CCON.S  15.9
C[C@@H](F)[C@@H](S)NO>>CC(F)/C=N\O.S  8.3
CC[C@@H]1C[C@]1(C)NS>>C/C=C/CC(C)=N.S  -4.0
CC(C)(C)/C(N)=C(/O)S>>CC(C)(C)C(N)=C=O.S  17.9
CCC(S)P(C=C(C)C)CC>>C/C=C/P(C=C(C)C)CC.S  18.9
C[C@@H](O)[C@@](C)(S)C(C)(C)C>>C=C(C(C)O)C(C)(C)C.S  17.5
CC[C@@H](O)[C@@H](S)C=C=O>>CC/C(O)=C/C=C=O.S  13.8
CC1=C[C@@H](S)[C@H]1C>>C=C1C=CC1C.S  24.3
CC1(S)CC=C1F>>CC1=CC=C1F.S  56.5
C[C@@]1(O)CC[C@@H](S)[C@@H]1Br>>C[C@@]1(O)CC=C[C@@H]1Br.S  21.8